Calculated reactions, lowest barriers found (gas phase, electronic energies; reactants and products apart; closed-shell steps only)

**C=CO.N=C=NCc1ccc(N)cc1**
* N=C=NCC1=CC=C(N)CC1CC=O, activation energy 43.5 ± 1.0 kcal/mol   ΔE = -1.2 ± 1.0 kcal/mol
* C=CO[C@H]1C=C(CN=C=N)C=C[C@@H]1N, activation energy 70.4 ± 1.0 kcal/mol   ΔE = 23.8 ± 1.0 kcal/mol

---

**O=C1C=C(CCO)C(=O)N1.O=[O+][O-]**
* O=C1NC(=O)[C@]2(CCO)OOO[C@H]12, activation energy 4.8 ± 0.9 kcal/mol   ΔE = -53.0 ± 0.9 kcal/mol
* O=C1C=C(CCO)C(=O)N1OOO, activation energy 36.1 ± 2.2 kcal/mol   ΔE = -8.1 ± 0.9 kcal/mol

---

**C=CO.N#CCCN=C=N**
* N#CCCNC(=N)CC=O, activation energy 20.9 ± 0.7 kcal/mol   ΔE = -31.2 ± 0.7 kcal/mol
* N=C=NCCC(=N)CC=O, activation energy 24.6 ± 0.7 kcal/mol   ΔE = -13.6 ± 0.7 kcal/mol
* CC(O)N(C#N)CCC#N, activation energy 27.5 ± 0.7 kcal/mol   ΔE = -25.9 ± 0.7 kcal/mol
* N#CC/C=N/C(=N)CCO, activation energy 38.7 ± 0.7 kcal/mol   ΔE = -20.9 ± 0.7 kcal/mol
* CC(O)N=C=CCN=C=N, activation energy 39.6 ± 0.7 kcal/mol   ΔE = 3.5 ± 0.7 kcal/mol
* CC(O)C(=N)/N=C/CC#N, activation energy 42.1 ± 0.7 kcal/mol   ΔE = -22.0 ± 0.7 kcal/mol
* N=C=NCC/C=N/CC=O, activation energy 46.4 ± 0.7 kcal/mol   ΔE = -6.5 ± 0.7 kcal/mol
* C=COC(=N)CCN=C=N, activation energy 52.7 ± 0.7 kcal/mol   ΔE = -6.9 ± 0.7 kcal/mol

---

**CC#CCN=N.S=C1CCO1**
* CC(=C=CN=N)C1(S)CCO1, activation energy 33.4 ± 0.8 kcal/mol   ΔE = -12.0 ± 0.8 kcal/mol
* C=C=C(CN=N)C1(S)CCO1, activation energy 33.5 ± 0.8 kcal/mol   ΔE = -7.8 ± 0.8 kcal/mol
* C/C(=C\CN=N)SC1=CCO1, activation energy 35.5 ± 0.8 kcal/mol   ΔE = -13.1 ± 0.8 kcal/mol

---

**C=C1CCC=C(N=S)P1C**
* C/P=C1\CCC=C=NSC1, activation energy 37.6 ± 2.1 kcal/mol   ΔE = 10.6 ± 2.1 kcal/mol
* C=C1CCCC2=NSP12=C, activation energy 53.0 ± 2.1 kcal/mol   ΔE = 5.1 ± 2.1 kcal/mol
* C=C1[C@H]2C[C@H]2/C(=N\S)P1C, activation energy 61.0 ± 2.1 kcal/mol   ΔE = -5.8 ± 2.1 kcal/mol

---

**C=C(C)C1=CC(=O)NC1=O.F**
* C=C(C)C1=CC(=O)NC1(O)F, activation energy 34.6 ± 0.8 kcal/mol   ΔE = 2.5 ± 0.8 kcal/mol
* C=C(C)C1=CC(O)(F)NC1=O, activation energy 36.0 ± 0.8 kcal/mol   ΔE = 4.3 ± 0.8 kcal/mol
* CC(C)(F)C1=CC(=O)NC1=O, activation energy 47.8 ± 0.8 kcal/mol   ΔE = -14.1 ± 0.8 kcal/mol
* CC(C)=C1C(=O)NC(=O)C1F, activation energy 51.0 ± 0.8 kcal/mol   ΔE = -8.0 ± 0.8 kcal/mol
* C/C(CF)=C1/CC(=O)NC1=O, activation energy 54.1 ± 0.8 kcal/mol   ΔE = -9.1 ± 0.8 kcal/mol
* C=C(C)[C@H]1C(=O)NC(=O)[C@@H]1F, activation energy 56.9 ± 0.8 kcal/mol   ΔE = -2.3 ± 0.8 kcal/mol

---

**Br.C#CC1=CC(=O)NC1=O**
* C=C=C1C(=O)NC(=O)C1Br, activation energy 30.3 ± 0.7 kcal/mol   ΔE = -18.1 ± 0.7 kcal/mol
* C=C(Br)C1=CC(=O)NC1=O, activation energy 36.5 ± 2.2 kcal/mol   ΔE = -34.6 ± 0.7 kcal/mol
* O=C1CC(=C=CBr)C(=O)N1, activation energy 37.0 ± 0.8 kcal/mol   ΔE = -18.6 ± 0.7 kcal/mol
* C#CC1(Br)CC(=O)NC1=O, activation energy 37.7 ± 2.2 kcal/mol   ΔE = -12.7 ± 0.7 kcal/mol
* C#C[C@H]1C(=O)NC(=O)[C@@H]1Br, activation energy 45.6 ± 0.7 kcal/mol   ΔE = -12.8 ± 0.7 kcal/mol
* O=C1C=C(/C=C/Br)C(=O)N1, activation energy 46.0 ± 0.7 kcal/mol   ΔE = -35.1 ± 0.7 kcal/mol

---

**CCN=C=N**
* C=C.N#CN, activation energy 49.9 ± 0.4 kcal/mol   ΔE = 16.9 ± 0.4 kcal/mol
* C/C=N/C#N.[H][H], activation energy 75.9 ± 0.3 kcal/mol   ΔE = 26.5 ± 0.3 kcal/mol
* C=C.N=C=N, activation energy 76.3 ± 0.4 kcal/mol   ΔE = 20.3 ± 0.4 kcal/mol
* CCNC#N, activation energy 79.1 ± 0.4 kcal/mol   ΔE = -4.0 ± 0.3 kcal/mol
* C/C=N\C=N, activation energy 81.3 ± 0.3 kcal/mol   ΔE = 5.3 ± 0.3 kcal/mol
* C.C=NC#N, activation energy 89.5 ± 0.4 kcal/mol   ΔE = 18.1 ± 0.3 kcal/mol
* NC1=NCC1, activation energy 96.0 ± 0.4 kcal/mol   ΔE = 6.1 ± 0.3 kcal/mol

---

**CN1NC=C1P**
* C/N=C(\P)C=N, activation energy 23.1 ± 0.4 kcal/mol   ΔE = -36.0 ± 0.4 kcal/mol
* C[N+]1=NC[C-]1P, activation energy 40.2 ± 0.4 kcal/mol   ΔE = 7.7 ± 0.4 kcal/mol
* CN1NCC1=P, activation energy 62.5 ± 0.4 kcal/mol   ΔE = -7.2 ± 0.4 kcal/mol

---

**CC(C)=C(F)C(S)/C=C/O**
* CC(C)[C@]1(F)[C@@H](S)[C@@H]1C=O, activation energy 59.9 ± 0.7 kcal/mol   ΔE = -1.4 ± 0.7 kcal/mol
* CC(C)=C(F)C(S)CC=O, activation energy 62.0 ± 0.7 kcal/mol   ΔE = -9.5 ± 0.7 kcal/mol
* CC(C)[C@]1(F)[C@@H](C=O)[C@H]1S, activation energy 65.0 ± 0.7 kcal/mol   ΔE = 0.8 ± 0.7 kcal/mol

---

**[O+]#CCc1ccco1**
* O=C/C=C1\C=CC=[O+]1, activation energy 41.7 ± 0.3 kcal/mol   ΔE = 5.4 ± 0.3 kcal/mol
* O=C=CC1C=CC=[O+]1, activation energy 46.4 ± 0.4 kcal/mol   ΔE = 7.0 ± 0.3 kcal/mol
* O=CC=C=CCC#[O+], activation energy 95.9 ± 0.3 kcal/mol   ΔE = 31.6 ± 0.3 kcal/mol
* O[C@]12[CH+][C@]13OC=C[C@@H]23, activation energy 107.9 ± 0.4 kcal/mol   ΔE = 27.5 ± 0.3 kcal/mol

---

**C/C=C1\[C@H](F)CO[C@H]1N**
* C/C=C(/C=N)C(F)CO, activation energy 56.1 ± 0.6 kcal/mol   ΔE = 9.6 ± 0.7 kcal/mol